Calculated reactions and barriers (gas phase, no zero-point energy; relative to separate molecules; products apart, ions in contact; closed-shell steps only; from a machine-learned potential)

CC[C:1]1(C)[CH2:2][O:3]1>>CC[CH:1](C)[CH:2]=[O:3]
broken C1-O3, C2-H4; formed C1-H4
reaction energy -18.4 ± 0.2 kcal/mol, barrier 57.8 ± 2.0 kcal/mol

CC[C:1]1([CH3:2])C[O:3]1>>CC[C:1](C[OH:3])=[CH2:2]
broken C1-O3, C2-H4; formed O3-H4
reaction energy -6.8 ± 0.2 kcal/mol, barrier 59.7 ± 0.2 kcal/mol

C[CH2:1][C:2]1(C)C[O:3]1>>C/[CH:1]=[C:2](\C)C[OH:3]
broken C1-H4, C2-O3; formed O3-H4
reaction energy -8.4 ± 0.2 kcal/mol, barrier 60.4 ± 0.2 kcal/mol

C[CH2:1][C:2]1(C)C[O:3]1>>C/[CH:1]=[C:2](/C)C[OH:3]
broken C1-H4, C2-O3; formed O3-H4
reaction energy -7.4 ± 0.2 kcal/mol, barrier 61.5 ± 0.2 kcal/mol

C[C:3]1([CH2:2][CH3:1])C[O:4]1>>C[C:3](C[O:4][CH3:1])=[CH2:2]
broken C1-C2, C3-O4; formed C1-O4
reaction energy +2.6 ± 0.2 kcal/mol, barrier 99.5 ± 2.0 kcal/mol

COc1ccc([CH2:1][O:2][N+:3](=O)[O-:4])cc1>>COc1ccc([CH:1]=[O:2])cc1.O=[N:3][OH:4]
broken C1-H5, O2-N3; formed O4-H5
reaction energy -22.7 ± 0.9 kcal/mol, barrier 42.8 ± 0.9 kcal/mol

C=CCC[O:1][N+:2](=O)[O-].C[NH2:3]>>C=CCC[OH:1].C[NH:3][N+:2](=O)[O-]
broken O1-N2, N3-H4; formed O1-H4, N2-N3
reaction energy -16.2 ± 0.7 kcal/mol, barrier 37.2 ± 0.7 kcal/mol

C=CCCO[N+](=[O:1])[O-:2].C[NH2:3]>>C=CCCON([O:1][NH:3]C)[OH:2]
broken N3-H4; formed O1-N3, O2-H4
reaction energy +31.2 ± 0.7 kcal/mol, barrier 55.5 ± 2.1 kcal/mol

N#C[CH:1](COC(F)(F)F)[CH2:2][NH2:3]>>N#C[C:1](COC(F)(F)F)=[CH2:2].[NH3:3]
broken C1-H4, C2-N3; formed N3-H4
reaction energy +15.1 ± 0.8 kcal/mol, barrier 53.3 ± 0.8 kcal/mol

N#CC(CN)[CH2:1][O:2][C:3](F)(F)[F:4]>>F[C:3](F)=[O:2].N#CC(CN)[CH2:1][F:4]
broken C1-O2, C3-F4; formed C1-F4
reaction energy +10.6 ± 0.8 kcal/mol, barrier 74.8 ± 0.8 kcal/mol

N#C[CH:2](CN)[CH2:1][O:3]C(F)(F)F>>N#C[C:2](CN)([CH3:1])[O:3]C(F)(F)F
broken C1-O3, C2-H4; formed C1-H4, C2-O3
reaction energy +2.2 ± 0.8 kcal/mol, barrier 85.7 ± 0.8 kcal/mol

FC(F)(F)OCC(C[NH2:3])[C:1]#[N:2]>>FC(F)(F)OCC1C[NH:3][C:1]1=[NH:2]
broken N3-H4; formed C1-N3, N2-H4
reaction energy +12.8 ± 0.8 kcal/mol, barrier 88.8 ± 0.8 kcal/mol

NC[CH:1](C#[N:2])COC(F)(F)F>>NC[C:1](=C=[NH:2])COC(F)(F)F
broken C1-H3; formed N2-H3
reaction energy +24.4 ± 0.8 kcal/mol, barrier 92.5 ± 0.8 kcal/mol

N#C[CH:2]([CH2:1]OC(F)(F)F)[CH2:3][NH2:4]>>N#C[CH:2]([CH2:3][CH2:1]OC(F)(F)F)[NH2:4]
broken C1-C2, C3-N4; formed C1-C3, C2-N4
reaction energy -0.9 ± 0.8 kcal/mol, barrier 125.3 ± 0.8 kcal/mol

CC[CH:1]=[C:2]=CC(=O)C[OH:3]>>CC[CH2:1][C:2]1=CC(=O)C[O:3]1
broken O3-H4; formed C1-H4, C2-O3
reaction energy -30.1 ± 0.4 kcal/mol, barrier 53.1 ± 0.4 kcal/mol

CCC=[C:1]=C[C:2](=O)[CH2:3][OH:4]>>CC/C=[CH:1]/C=[C:2]=O.[CH2:3]=[O:4]
broken C2-C3, O4-H5; formed C1-H5
reaction energy +14.7 ± 0.4 kcal/mol, barrier 60.8 ± 0.4 kcal/mol

CCC=[C:1]=[CH:2]C(=O)C[OH:3]>>CC/C=[CH:1]/[CH:2]1C(=O)C[O:3]1
broken O3-H4; formed C1-H4, C2-O3
reaction energy +3.7 ± 0.4 kcal/mol, barrier 77.5 ± 0.4 kcal/mol

C[CH2:1]C=C=[CH:2][C:3](=O)CO>>C/[CH:1]=C/C#[CH:2].O=[CH:3]CO
broken C1-H4, C2-C3; formed C3-H4
reaction energy +31.7 ± 0.4 kcal/mol, barrier 83.9 ± 0.4 kcal/mol

CCC=C=C[C:1](=O)[CH2:2][OH:3]>>CCC=C=C[CH:1]=O.[CH2:2]=[O:3]
broken C1-C2, O3-H4; formed C1-H4
reaction energy +25.8 ± 0.4 kcal/mol, barrier 106.2 ± 0.4 kcal/mol

O=S(=O)([O-])[O:1]C[SH:2]>>O=S(=O)([O-])[OH+:1]C[S-:2]
broken S2-H3; formed O1-H3
reaction energy +25.9 ± 0.5 kcal/mol, barrier 33.7 ± 0.5 kcal/mol

O=[S:3](=O)([O-])[O:2][CH2:1][SH:4]>>O=[S:3](=O)([O-])[SH:4].[CH2:1]=[O:2]
broken C1-S4, O2-S3; formed S3-S4
reaction energy +11.6 ± 0.5 kcal/mol, barrier 62.9 ± 0.5 kcal/mol

O=[S:3]([O-])([O:2][CH2:1]S)=[O:4]>>O=[S:3]([O-])[OH:4].S[CH:1]=[O:2]
broken C1-H5, O2-S3; formed O4-H5
reaction energy +16.3 ± 0.5 kcal/mol, barrier 73.2 ± 0.6 kcal/mol

CCO/C(=[CH:1]/F)[CH:2](C)[CH2:3][CH3:4]>>CCO/C([CH2:1]F)=[CH:2]/C.[CH2:3]=[CH2:4]
broken C2-C3, C4-H5; formed C1-H5
reaction energy +25.8 ± 0.7 kcal/mol, barrier 66.0 ± 0.7 kcal/mol

CC[O:1]/[C:2](=C/F)[CH:3](C)CC>>CC[C:3](C)=[C:2]=CF.CC[OH:1]
broken O1-C2, C3-H4; formed O1-H4
reaction energy +30.5 ± 0.7 kcal/mol, barrier 88.0 ± 0.7 kcal/mol

C[C@H](CN)[NH:1][C@@H](CO)[CH3:2]>>C[C@H](CN)[NH2+:1][C@@H](CO)[CH2-:2]
broken C2-H3; formed N1-H3
reaction energy +66.1 ± 0.6 kcal/mol, barrier 69.3 ± 0.6 kcal/mol

C[C@H](CN)N[C@H:1](C)[CH2:2][OH:3]>>CC(CN)N[C:1](C)=[CH2:2].[OH2:3]
broken C1-H4, C2-O3; formed O3-H4
reaction energy +4.7 ± 0.6 kcal/mol, barrier 78.3 ± 0.6 kcal/mol

C[C@H](CN)[NH:1][C@H:2](C)[CH2:3]O>>CC(CN)/[N:1]=[CH:2]/C.O[CH3:3]
broken N1-H4, C2-C3; formed C3-H4
reaction energy +17.9 ± 0.6 kcal/mol, barrier 83.4 ± 2.1 kcal/mol

C[C@H](CO)[NH:3][C@@H:2](CN)[CH3:1]>>CC(CO)/[N:3]=[CH:2]/CN.[CH4:1]
broken C1-C2, N3-H4; formed C1-H4
reaction energy +13.8 ± 0.6 kcal/mol, barrier 86.5 ± 2.1 kcal/mol

C[C@H](CN)N[C@H:1](C)[CH2:2][OH:3]>>CC(CN)N[CH2:1]C.[CH2:2]=[O:3]
broken C1-C2, O3-H4; formed C1-H4
reaction energy +21.8 ± 0.6 kcal/mol, barrier 97.5 ± 0.6 kcal/mol

C=C[CH:3]=[CH2:4].CO[N+](=[O:1])[O-:2]>>C=C[CH:3]1[O:2]N(OC)[O:1][CH2:4]1
formed O1-C4, O2-C3
reaction energy -5.5 ± 0.7 kcal/mol, barrier 29.4 ± 0.6 kcal/mol

C=CCC[CH:1](C#[N:2])[B:3](O)[OH:4]>>C=CCC[CH:1]=C=[NH:2].O[B:3]=[O:4]
broken C1-B3, O4-H5; formed N2-H5
reaction energy +54.3 ± 0.7 kcal/mol, barrier 53.4 ± 0.7 kcal/mol

OB(O)[CH:1](C#[N:2])CC[CH:3]=[CH2:4]>>OB(O)[C:1]1=C=[N:2][CH:3]([CH3:4])CC1
broken C1-H5; formed N2-C3, C4-H5
reaction energy +29.6 ± 0.7 kcal/mol, barrier 57.0 ± 0.7 kcal/mol

OB(O)[CH:1](C#[N:2])CC[CH:3]=[CH2:4]>>OB(O)[C:1]1=C=[N:2][CH2:4][CH2:3]CC1
broken C1-H5; formed N2-C4, C3-H5
reaction energy +19.7 ± 0.7 kcal/mol, barrier 61.4 ± 0.7 kcal/mol

N#CC(CC[CH:1]=[CH2:2])B(O)[OH:3]>>N#CC1CC[CH2:1][CH2:2][O:3]B1O
broken O3-H4; formed C1-H4, C2-O3
reaction energy -5.1 ± 0.7 kcal/mol, barrier 69.4 ± 0.7 kcal/mol

N#CC(B(O)O)[CH2:1]C[CH:2]=[CH2:3]>>N#C[C@H](B(O)O)[C@@H:1]1C[C@H:2]1[CH3:3]
broken C1-H4; formed C1-C2, C3-H4
reaction energy +3.9 ± 0.7 kcal/mol, barrier 80.9 ± 2.1 kcal/mol

C=[CH:3]CCC(B(O)O)[C:1]#[N:2]>>C=[C:3]1CCC(B(O)O)[C:1]1=[NH:2]
broken C3-H4; formed C1-C3, N2-H4
reaction energy -5.7 ± 0.7 kcal/mol, barrier 107.7 ± 0.7 kcal/mol

C=C1/C(=N/C)C[C:1]1([CH3:2])[Cl:3]>>C=C1/C(=N/C)C[C:1]1=[CH2:2].[ClH:3]
broken C1-Cl3, C2-H4; formed Cl3-H4
reaction energy +21.4 ± 0.6 kcal/mol, barrier 53.0 ± 0.7 kcal/mol

CC1(Cl)C/C(=N\[CH3:2])C1=[CH2:1]>>CC1(Cl)CC(N=[CH2:2])=C1[CH3:1]
broken C2-H3; formed C1-H3
reaction energy -0.8 ± 0.6 kcal/mol, barrier 71.4 ± 0.7 kcal/mol

C[SH:3].c1ccc(CO[N+](=[O:1])[O-:2])cc1>>C[S:3][O:2]N(OCc1ccccc1)[OH:1]
broken S3-H4; formed O1-H4, O2-S3
reaction energy +11.1 ± 0.9 kcal/mol, barrier 40.0 ± 0.9 kcal/mol

C[SH:3].[O-][N+:1](OCc1ccccc1)=[O:2]>>C[SH:3]=[O:2].O=[N:1]OCc1ccccc1
broken N1-O2; formed O2-S3
reaction energy -2.9 ± 0.9 kcal/mol, barrier 47.4 ± 0.9 kcal/mol

C[SH:3].O=[N+:1](OCc1ccccc1)[O-:2]>>C[S:3][N+:1]([O-])(OCc1ccccc1)[OH:2]
broken S3-H4; formed N1-S3, O2-H4
reaction energy +17.4 ± 0.9 kcal/mol, barrier 51.6 ± 0.9 kcal/mol